Calculated reactions, lowest barriers found (gas phase, electronic energies; reactants and products apart; ±3 kJ/mol)

Start: CNC.O=C/C=C/S
1. CN(C)C(S)/C=C\O; activation energy 38 kJ/mol; ΔE = -63 kJ/mol  (addition)
2. CN(C)C(O)/C=C/S; activation energy 109 kJ/mol; ΔE = -44 kJ/mol  (addition)
3. CN(C)C(S)/C=C/O; activation energy 208 kJ/mol; ΔE = -35 kJ/mol  (addition)
4. C=CS.CN(C)C=O; activation energy 240 kJ/mol; ΔE = -53 kJ/mol

---

Start: CBC.O=C/C=C/C1CCC1
1. CB(C)C(C=O)CC1CCC1; activation energy 7 kJ/mol; ΔE = -122 kJ/mol  (addition)
2. CB[C@@H](C=O)[C@@H](C)C1CCC1; activation energy 75 kJ/mol; ΔE = -77 kJ/mol
3. CB(C)C(/C=C\O)C1CCC1; activation energy 157 kJ/mol; ΔE = -91 kJ/mol  (addition)

---

Start: CBC.O=C/C=C\F
1. CB(C)C(F)CC=O; activation energy 57 kJ/mol; ΔE = -131 kJ/mol  (addition)

---

Start: CBC.CP(C)/C=C/C=O
1. CB(C)C(C=O)CP(C)C; activation energy 20 kJ/mol; ΔE = -128 kJ/mol  (addition)
2. CB(C)C(/C=C\O)P(C)C; activation energy 159 kJ/mol; ΔE = -104 kJ/mol  (addition)
3. C[BH-]1C[O+]1/C=C\CP(C)C; activation energy 193 kJ/mol; ΔE = 32 kJ/mol
4. CBCC(/C=C\O)P(C)C; activation energy 195 kJ/mol; ΔE = -40 kJ/mol  (addition)

---

Start: CBC.O=C/C=C\O
1. CB(C)C(C=O)CO; activation energy -23 kJ/mol; ΔE = -122 kJ/mol  (addition)
2. C.C[BH-]1OC=CC=[O+]1; activation energy 88 kJ/mol; ΔE = -201 kJ/mol
3. C.CBO/C=C\C=O; activation energy 92 kJ/mol; ΔE = -142 kJ/mol
4. CBCC(O)/C=C\O; activation energy 177 kJ/mol; ΔE = -54 kJ/mol  (addition)
5. C[BH-](C)/C(C=[OH+])=C/O; activation energy 273 kJ/mol; ΔE = 84 kJ/mol  (addition)

---

Start: CBC.C[Si](C)(C)/C=C/C=O
1. CB(C)C(C=O)C[Si](C)(C)C; activation energy 8 kJ/mol; ΔE = -137 kJ/mol  (addition)
2. CB(C)/C=C/C=O.C[SiH](C)C; activation energy 76 kJ/mol; ΔE = -15 kJ/mol
3. CB(C)C(/C=C/O)[Si](C)(C)C; activation energy 285 kJ/mol; ΔE = -113 kJ/mol  (addition)
4. CBCC(O)/C=C/[Si](C)(C)C; activation energy 295 kJ/mol; ΔE = -47 kJ/mol  (addition)

---

Start: CBC.CC(=O)/C=C\C=O
1. CB(C)OC(C)/C=C\C=O; activation energy 11 kJ/mol; ΔE = -218 kJ/mol  (addition)
2. CB(C)C(C=O)CC(C)=O; activation energy 30 kJ/mol; ΔE = -152 kJ/mol  (addition)

---

Start: CBC.O=C/C=C/c1ccc(Cl)cc1
1. CB(C)C(C=O)Cc1ccc(Cl)cc1; activation energy 25 kJ/mol; ΔE = -118 kJ/mol  (addition)
2. CB(C)C(/C=C\O)c1ccc(Cl)cc1; activation energy 146 kJ/mol; ΔE = -88 kJ/mol  (addition)
3. CB(C)[C@]1(/C=C/C=O)C=C[C@@H](Cl)C=C1; activation energy 188 kJ/mol; ΔE = 20 kJ/mol  (addition)
4. CB(C)C1C=C(Cl)C=C/C1=C\CC=O; activation energy 241 kJ/mol; ΔE = 6 kJ/mol  (addition)
5. CB(C)C(C=O)/C=C1\C=CC(Cl)=CC1; activation energy 255 kJ/mol; ΔE = 2 kJ/mol  (addition)

---

Start: CBC.N/C=C/C=O
1. CB(C)C(C=O)CN; activation energy 7 kJ/mol; ΔE = -89 kJ/mol  (addition)
2. CB(C)C(N)CC=O; activation energy 73 kJ/mol; ΔE = -79 kJ/mol  (addition)
3. CB[C@@H](C=O)[C@@H](C)N; activation energy 92 kJ/mol; ΔE = -47 kJ/mol
4. CB(C)/C(C=O)=C\N.[H][H]; activation energy 102 kJ/mol; ΔE = -19 kJ/mol
5. CBCC(N)/C=C\O; activation energy 160 kJ/mol; ΔE = -30 kJ/mol  (addition)

---

Start: CCO.O=C/C=C\Oc1ccccc1
1. CCOC(/C=C\O)Oc1ccccc1; activation energy 100 kJ/mol; ΔE = -49 kJ/mol  (addition)

---

Start: CCO.O=C/C=C/c1ccc(Cl)cc1
1. CCOC(CC=O)c1ccc(Cl)cc1; activation energy 183 kJ/mol; ΔE = -51 kJ/mol  (addition)

---

Start: CCO.O=C/C=C/OC(F)(F)F
1. CCOC(O)/C=C/OC(F)(F)F; activation energy 139 kJ/mol; ΔE = -49 kJ/mol  (addition)
2. C[C@@H](O)[C@H](/C=C\O)OC(F)(F)F; activation energy 198 kJ/mol; ΔE = -81 kJ/mol  (addition)
3. CCOC(C=O)COC(F)(F)F; activation energy 251 kJ/mol; ΔE = -52 kJ/mol  (addition)